Calculated reactions, lowest barriers found (gas phase, electronic energies; reactants and products apart; closed-shell steps only)

CC(CCl)O[N+](=O)[O-]
1. CC(=O)CCl.O=NO; energy change -20.6 ± 0.6 kcal/mol   Ea = 45.1 ± 0.6 kcal/mol
2. C/C=C\Cl.O=[N+]([O-])O; energy change +17.3 ± 0.6 kcal/mol   Ea = 48.5 ± 0.6 kcal/mol
3. C/C=C/Cl.O=[N+]([O-])O; energy change +17.9 ± 0.6 kcal/mol   Ea = 49.1 ± 0.6 kcal/mol
4. C=CCCl.O=[N+]([O-])O; energy change +19.6 ± 0.6 kcal/mol   Ea = 50.1 ± 0.6 kcal/mol

* * *

C=C1N=C(CNS)CS1
1. C=C1[NH+]=C(CN[S-])CS1; energy change +30.3 ± 0.6 kcal/mol   Ea = 40.5 ± 2.1 kcal/mol  ([1,5] hydrogen shift)
2. C=C1[N-]C(CNS)C=[S+]1; energy change +52.2 ± 2.1 kcal/mol   Ea = 65.1 ± 0.7 kcal/mol  ([1,2] hydrogen shift)
3. Cc1nc(CNS)cs1; energy change -18.3 ± 0.6 kcal/mol   Ea = 77.9 ± 0.6 kcal/mol  ([1,5] hydrogen shift)
4. CC1=N/C(=C/NS)CS1; energy change -6.0 ± 0.6 kcal/mol   Ea = 88.2 ± 0.6 kcal/mol  ([1,5] hydrogen shift)

* * *

C=C(C)[C@@]12C[C@@H](C1=O)[C@H]2Cl
1. C=C(C)C(=C=O)C/C=C/Cl; energy change -15.3 ± 0.7 kcal/mol   Ea = 24.4 ± 0.7 kcal/mol
2. C=C(C)/C(=C\Cl)CC=C=O; energy change -12.1 ± 0.7 kcal/mol   Ea = 32.4 ± 0.7 kcal/mol
3. C=CC(Cl)C(=C=O)C(=C)C; energy change -14.9 ± 0.7 kcal/mol   Ea = 35.0 ± 0.7 kcal/mol
4. C=C(C)C(=C)C(Cl)C=C=O; energy change -13.5 ± 0.7 kcal/mol   Ea = 36.0 ± 0.7 kcal/mol

* * *

CCC(C)(CC)C([SiH3])=S
1. C=C.CC/C(C)=C(\[SiH3])S; energy change +23.8 ± 0.6 kcal/mol   Ea = 46.5 ± 0.6 kcal/mol  (loss of ethylene)
2. CCC(C)(CC)C1[SiH2]S1; energy change -18.5 ± 0.6 kcal/mol   Ea = 52.5 ± 2.1 kcal/mol
3. C/C=C(\C)CC.[SiH3]C=S; energy change +27.1 ± 0.6 kcal/mol   Ea = 56.6 ± 0.6 kcal/mol
4. CC[C@@]1(C)CC[C@@]1([SiH3])S; energy change +4.0 ± 0.6 kcal/mol   Ea = 68.6 ± 0.6 kcal/mol
5. CCC1(C)CC[SiH2]C1=S.[H][H]; energy change +11.8 ± 0.6 kcal/mol   Ea = 77.4 ± 0.6 kcal/mol  (loss of hydrogen)

* * *

CC(O[N+](=O)[O-])c1ccccc1
1. C=Cc1ccccc1.O=[N+]([O-])O; energy change +17.7 ± 0.8 kcal/mol   Ea = 43.3 ± 0.8 kcal/mol
2. CC(=O)c1ccccc1.O=NO; energy change -24.0 ± 0.9 kcal/mol   Ea = 44.0 ± 0.9 kcal/mol
3. CON=O.O=Cc1ccccc1; energy change -8.9 ± 0.8 kcal/mol   Ea = 97.9 ± 2.2 kcal/mol

* * *

CC(Br)C(N)=O.OC1CS1
1. C[C@@H](Br)C(=O)O[C@H]1CS1.N; energy change +2.2 ± 0.7 kcal/mol   Ea = 32.7 ± 0.7 kcal/mol

* * *

CC1=C(C)OC(=O)CO1
1. CC(=O)C(C)OC=C=O; energy change +31.2 ± 0.4 kcal/mol   Ea = 71.5 ± 0.4 kcal/mol
2. CC1=C(C)OC(O)=CO1; energy change +26.3 ± 0.4 kcal/mol   Ea = 74.9 ± 0.4 kcal/mol  ([1,3] hydrogen shift)
3. C=C=C(C)OCC(=O)O; energy change +24.5 ± 0.4 kcal/mol   Ea = 80.0 ± 0.4 kcal/mol
4. C=C=C(C)OC(=O)CO; energy change +27.9 ± 0.4 kcal/mol   Ea = 84.8 ± 0.4 kcal/mol

* * *

C1CC2=C(O1)OO2.C=C(CO)N=O
1. O=N[C@@]1(CO)C[C@@]2(CCOC2=O)O1; energy change -148.2 ± 0.9 kcal/mol   Ea = 6.7 ± 0.9 kcal/mol

* * *

CCN1SNN2C=C21
1. CC/N=C1C=N/1.N=S; energy change -11.8 ± 0.6 kcal/mol   Ea = 3.2 ± 0.6 kcal/mol  (retro-[4+2] cycloaddition)

* * *

CC[C@@H]1C[C@@H]1S.NC=O
1. C[C@@H]([C@@H]1C[C@@H]1S)[C@H](N)O; energy change -0.9 ± 0.6 kcal/mol   Ea = 82.9 ± 0.7 kcal/mol  (addition)

* * *

CC(O)/C=C/F.O[C@@H]1O[C@@]1(Cl)Br
1. CC(O)/C=C/F.Cl.O=CC(=O)Br; energy change -13.0 ± 0.8 kcal/mol   Ea = 71.1 ± 0.8 kcal/mol  (loss of hydrogen chloride)

* * *

C=C1C=[O+][C-]1Cl.CCNCSC
1. [CH-]=C(C[NH+](CC)CSC)C(=O)Cl; energy change -50.7 ± 2.2 kcal/mol   Ea = -6.5 ± 2.2 kcal/mol